Loss of isocyanic acid, calculated (gas phase, no zero-point energy; products apart; closed-shell steps only; ±0.6 kcal/mol)

(barrier, reaction energy; kcal/mol)
NCC(=O)C(O)(CBr)N=C=O | N=C=O.NCC(=O)C(=O)CBr | 52.7 | 12.8
NC(=O)[C@H]1CC[C@H]1C=O | N=C=O.O=CC1CCC1 | 86.3 | 17.3
CC(C)SCC(N)=O | CSC(C)C.N=C=O | 87.1 | 17.6
C=CC[C@H]1CC[C@@H]1C(N)=O | C=CCC1CCC1.N=C=O | 87.1 | 18.6
NC(=O)[C@H]1CC[C@H]1Br | BrC1CCC1.N=C=O | 87.5 | 16.9
NC[C@H]1CC[C@@H]1C(N)=O | N=C=O.NCC1CCC1 | 92.1 | 22.4